Easiest reactions found, calculated (electronic energies, gas phase; products apart; closed-shell steps only; machine-learned potential)

reaction, barrier, reaction energy (kJ/mol)
COCC/C(CN)=C(\C)O>>C=C(CCOC)C(C)=O.N,105 ± 3,25 ± 3
COCC/C(CN)=C(\C)O>>COCCC(CN)C(C)=O,275 ± 3,-16 ± 3
COCC/C(CN)=C(\C)O>>C=C=C(CN)CCOC.O,380 ± 3,145 ± 3
COCC/C(CN)=C(\C)O>>C.COCCC(=C=O)CN,392 ± 3,90 ± 3
NC[C@@H]1CCC=C[C@@H]1CN>>NC/C=C\CC/C=C/CN,397 ± 9,93 ± 3
NC[C@@H]1CCC=C[C@@H]1CN>>C=C/C=C(/CN)C(C)CN,423 ± 9,73 ± 3
NC[C@@H]1CCC=C[C@@H]1CN>>C=N.NCC1C=CCCC1,440 ± 3,89 ± 3